Calculated barriers (electronic energies, gas phase; relative to separate molecules; closed-shell steps only; machine-learned potential)

C=C=C=C(N)C(C)(C)Cl
1. CC#CC(=N)C(C)(C)Cl; barrier 46.4 ± 0.7 kcal/mol  ([1,5] hydrogen shift)
2. C=C=CC(=N)C(C)(C)Cl; barrier 52.4 ± 0.6 kcal/mol  ([1,3] hydrogen shift)
3. C=C(C)Cl.C=CC#CN; barrier 62.7 ± 0.6 kcal/mol
4. CC#C[C@]1(N)C[C@]1(C)Cl; barrier 75.3 ± 0.6 kcal/mol
5. C=C1C=C(N)C(C)(Cl)C1; barrier 86.2 ± 0.7 kcal/mol

N[C@H]1ON2CC=C(Br)[C@@]12Cl
1. ClC1=NCC=C1Br.NC=O; barrier 37.0 ± 0.7 kcal/mol  (retro-[2+2] cycloaddition)
2. N=CC1(Cl)C(Br)=CCN1O; barrier 45.1 ± 2.1 kcal/mol
3. N=CON1CCC(Br)=C1Cl; barrier 52.1 ± 0.7 kcal/mol

C#CC1=C(O)NCC1C=C
1. C=C=C1C(=O)NCC1C=C; barrier 30.9 ± 0.8 kcal/mol  ([1,5] hydrogen shift)
2. C#C[C@]12C(O)=NC[C@H]1[C@H]2C; barrier 43.8 ± 0.7 kcal/mol
3. C#CC1=C([OH2+])[N-]CC1C=C; barrier 80.9 ± 0.7 kcal/mol  ([1,3] hydrogen shift)
4. O[C@]12C[C@@H]3C=C=C1[C@@H]3CN2; barrier 81.6 ± 2.1 kcal/mol
5. C=C1C=C=C2[C@H]1CN[C@H]2O; barrier 100.1 ± 0.7 kcal/mol

CCOCO[C@H]1C[C@H]1N
1. CCOCOC(C)C=N; barrier 56.1 ± 0.6 kcal/mol
2. CCOCO/C(C)=C\N; barrier 67.8 ± 0.7 kcal/mol
3. C=C(CN)OCOCC; barrier 67.9 ± 0.6 kcal/mol
4. C=C(N)COCOCC; barrier 69.6 ± 0.7 kcal/mol
5. CCOCO/C=C(/C)N; barrier 71.1 ± 0.6 kcal/mol

CC1(C)CC1(S)Cl
1. C=C(S)C(C)(C)Cl; barrier 47.7 ± 0.5 kcal/mol
2. CC1(C)CC1=S.Cl; barrier 49.3 ± 0.5 kcal/mol  (loss of hydrogen chloride)
3. CC(C)CC(=S)Cl; barrier 56.6 ± 0.5 kcal/mol
4. CC1(C)C=C1S.Cl; barrier 57.8 ± 0.5 kcal/mol  (loss of hydrogen chloride)
5. CC(C)(C)C(=S)Cl; barrier 60.4 ± 0.5 kcal/mol

CCO[C@H](C)[C@@](C)(Cl)NC
1. CCOC(C)/C(C)=[NH+]/C.[Cl-]; barrier 18.4 ± 0.7 kcal/mol  (dissociation)
2. CCO/C(C)=C(/C)NC.Cl; barrier 22.1 ± 0.7 kcal/mol  (loss of hydrogen chloride)
3. C=C(NC)C(C)OCC.Cl; barrier 25.5 ± 0.7 kcal/mol  (loss of hydrogen chloride)
4. C=C.CN[C@](C)(Cl)[C@@H](C)O; barrier 71.1 ± 0.7 kcal/mol  (loss of ethylene)
5. C=COCC.CNC(C)Cl; barrier 113.2 ± 0.7 kcal/mol

CC(C)[C@H](C)[C@H]1CN1S
1. [CH2-]/[N+](S)=C/C(C)C(C)C; barrier 45.3 ± 0.7 kcal/mol  (ring opening)
2. CC(C)C(C)C/C=N/S; barrier 51.3 ± 2.1 kcal/mol
3. C/C(=N/S)C(C)C(C)C; barrier 55.5 ± 2.1 kcal/mol
4. C/C(=C\CNS)C(C)C; barrier 58.5 ± 0.6 kcal/mol

C/C=N\CBr.CO/C(Cl)=C\N
1. CO[C@](Cl)(C=N)[C@H](C)NCBr; barrier 25.2 ± 0.8 kcal/mol  (addition)